Calculated reactions (gas phase, electronic energies; machine-learned potential, ±3 kJ/mol)

C=C1C(=N)[S:3][C:2](C)(C)[NH:1]1 → C=C(C(=N)[SH:3])[N:1]=[C:2](C)C (rearrangement): broken N1-H4, C2-S3; formed S3-H4; activation energy 172 kJ/mol

CC1(C)SC(=N)C(=[CH2:1])[NH:2]1 → CC1(C)SC(=N)C([CH3:1])=[N:2]1 ([1,3] hydrogen shift): broken N2-H3; formed C1-H3; activation energy 262 kJ/mol

C[C:3]1([CH3:4])SC(=N)C(=[CH2:1])[NH:2]1 → C[C:3](SC(=N)C([CH3:1])=[NH:2])=[CH2:4] (rearrangement): broken N2-C3, C4-H5; formed C1-H5; activation energy 271 kJ/mol

C=C1NC(C)(C)[S:1][C:2]1=[NH:3] → C=C(NC(C)(C)[SH:1])[C:2]#[N:3] (rearrangement): broken S1-C2, N3-H4; formed S1-H4; activation energy 292 kJ/mol

C=C1C(=N)S[C:2](C)([CH3:3])[NH:1]1 → C=C(C(=N)S[C:2](C)=[CH2:3])[NH2:1] (rearrangement): broken N1-C2, C3-H4; formed N1-H4; activation energy 322 kJ/mol

C=C1C(=N)S[C:2](C)([CH3:3])[NH:1]1 → C=C1C(=N)S[C:2](C)=[N:1]1.[CH4:3] (loss of methane): broken N1-H4, C2-C3; formed C3-H4; activation energy 396 kJ/mol